Easiest computed reactions found for COC(=O)OCc1ccc(F)cc1, by partner (gas phase, electronic energies; reactants and products apart; closed-shell steps only; machine-learned potential, ±1.1 kcal/mol)

| partner | products | barrier (kcal/mol) | reaction energy (kcal/mol) |
|---|---|---|---|
| phosphaethene | COC(=O)OCC1=C[C@H]2CP[C@@H]1C=C2F | 20.5 | -6.6 |
| methylamine | CNC(=O)OCc1ccc(F)cc1.CO | 40.5 | -4.2 |
| methyl vinyl ether | COC(=O)OC[C@@]12C=C[C@@](F)(C=C1)[C@H](OC)C2 | 41.2 | 3.0 |
| ammonia | COC(N)(O)OCc1ccc(F)cc1 | 48.0 | 9.1 |
| phosphine | COC(O)(P)OCc1ccc(F)cc1 | 58.2 | 13.7 |